Calculated reaction energies (gas phase, no zero-point energy; products apart; closed-shell steps only; machine-learned potential, ±0.6 kcal/mol)

# B/C(C)=C(/Br)OCSC
  C[S+]1[BH2-]C(C)(C(=O)Br)C1   energy change -30.6 kcal/mol
  B/C(C)=C(/Br)SC.C=O   energy change 13.9 kcal/mol
  B[C@H](C)[C@@]1(Br)CSCO1   energy change -15.2 kcal/mol

---

# ClO/N=C\[C@]12C[C@H]1O2
  C=C(C=O)/C=N\OCl   energy change -55.2 kcal/mol
  C=CC(=O)/C=N\OCl   energy change -51.6 kcal/mol
  O=N/C=C1/OC1CCl   energy change -56.9 kcal/mol

---

# CC#CP(C)C(C)O
  CC=C=PC.CC=O   energy change 18.1 kcal/mol
  C=CO.CC=C=PC   energy change 27.3 kcal/mol
  C/C=C1/OC(C)P1C   energy change -3.7 kcal/mol

---

# C[C@](N)(C#CCl)[C@@]1(Br)CCO1
  C=C.CC(N)(C#CCl)C(=O)Br   energy change 4.8 kcal/mol
  CC(N)(C#CCl)C(=O)CCBr   energy change -18.3 kcal/mol
  BrC1=CCO1.CC(N)=C=CCl   energy change 26.4 kcal/mol
  C=C(Br)C(C)(N)C#CCl.C=O   energy change 18.3 kcal/mol